[1,5] hydrogen shift: 8 computed examples (electronic energies, gas phase; closed-shell steps only; machine-learned potential, ±0.03 eV)

(barrier, reaction energy; eV)
NCC1=C(N=O)SCCC1 → N/C=C1\CCCS\C1=N\O: 0.79, -0.90
C/C(C#N)=C/NO → CC(=C=N)/C=N/O: 2.07, 0.57
C=C/C(=N\C)C(O)(P)CC → C=N/C(=C\C)C(O)(P)CC: 1.65, 0.13
C/N=C(\F)C(C)=S → C=N/C(F)=C(\C)S: 2.85, 0.24
C[C@H](P)C1=NC=N[C@@H]1Br → C[C@H](P)[C@@H]1N=CN=C1Br: 1.36, 0.08
CC1=C(O)C(=C=N)C[SiH2]1 → C=C1[SiH2]CC(C=N)=C1O: 3.58, -0.64
C=C(C#N)C1=C(C)N1 → CC1=NC/1=C(\C)C#N: 1.64, -1.16
NC#CC#CF → N=C=C=C=CF: 3.03, -0.57